Calculated reactions, lowest barriers found (gas phase, electronic energies; products apart, ions in contact; closed-shell steps only; machine-learned potential)

# OC(S)C1CCC1
  O.S=CC1CCC1   barrier 175 ± 2 kJ/mol, energy change 56 ± 2 kJ/mol  (loss of water)
  O=CC1CCC1.S   barrier 199 ± 2 kJ/mol, energy change 54 ± 2 kJ/mol  (loss of hydrogen sulfide)
  OC=C1CCC1.S   barrier 266 ± 2 kJ/mol, energy change 93 ± 2 kJ/mol  (loss of hydrogen sulfide)
  CCC/C=C(\O)S   barrier 278 ± 2 kJ/mol, energy change -27 ± 2 kJ/mol
  O[C@@H]1CCC[C@H]1S   barrier 302 ± 2 kJ/mol, energy change -81 ± 2 kJ/mol
  C1CCC1.OC=S   barrier 310 ± 2 kJ/mol, energy change 57 ± 2 kJ/mol
  O.SC=C1CCC1   barrier 311 ± 2 kJ/mol, energy change 60 ± 2 kJ/mol  (loss of water)
  C1CCC1.O=CS   barrier 377 ± 2 kJ/mol, energy change 53 ± 2 kJ/mol

---

# C=C1ON(C)CC1=S
  C=C1ON(C)C=C1S   barrier 264 ± 2 kJ/mol, energy change -9 ± 2 kJ/mol  ([1,3] hydrogen shift)

---

# COCCO[P+](O)(O)OC(C)=O
  COCCOP(=O)(O)OC(C)=[OH+]   barrier 42 ± 4 kJ/mol, energy change 27 ± 4 kJ/mol  ([1,5] hydrogen shift)
  C=C=O.COCCO[P+](O)(O)O   barrier 108 ± 4 kJ/mol, energy change 104 ± 4 kJ/mol  (loss of ketene)

---

# CC[C@@]1(C=O)CC[C@@H]1F
  CC/C(=C/O)C/C=C/F   barrier 243 ± 3 kJ/mol, energy change 37 ± 3 kJ/mol
  C=CC(F)/C(=C\O)CC   barrier 272 ± 9 kJ/mol, energy change 28 ± 3 kJ/mol